Retro-[4+2] cycloaddition, calculated barrier (gas phase, no zero-point energy; closed-shell steps only; machine-learned potential)

barrier in kcal/mol
CC1=C2ONCC12 → C=N.CC1=CC1=O: 6 ± 1
CN1OC(=O)C(F)=C=C1F → C/N=C(\F)C#CF.O=C=O: 18 ± 2
OC1=C=NCCO1 → C=C.N#CC(=O)O: 19 ± 1
CCC1=C=NC[C@H](C)[C@H]1N → C=CC.CC/C(C#N)=C/N: 25 ± 1
C=C1OCC=C=C1C → C=C=O.C=CC#CC: 31 ± 1
CC1=C(C)C(O)CNS1 → C=N.CC(=S)/C(C)=C/O: 45 ± 1
OC1=C=NCCO1 → C=NC#CO.C=O: 47 ± 1
O=C1OCC2C(O)=C12 → C=O.O=C=C1C=C1O: 53 ± 1
C[C@H](O)[C@]1(CO)C=NCCC1 → C=C.C=N/C=C(\CO)C(C)O: 74 ± 1
CC(C)C1CC(=S)C=NO1 → C=CC(C)C.O=NC=C=S: 74 ± 1